Loss of methanethiol: 11 computed examples (electronic energies, gas phase; products apart; closed-shell steps only)

(reaction energy, barrier; kcal/mol)
CC[C@@H](C)[C@@](N)(O)SC → CCC(C)C(N)=O.CS: -5 ± 1, 32 ± 1
CC[C@@H](C)[C@@](N)(O)SC → CCC(C)C(=N)O.CS: 6 ± 1, 36 ± 1
C/C=C1/[SiH2]SC1(S)SC → C/C=C1/[SiH2]SC1=S.CS: 11 ± 1, 39 ± 1
CC/C(=C/[SiH3])C(N)SC → CC/C(C=N)=C/[SiH3].CS: 18 ± 1, 49 ± 1
CC/C(=C/[SiH3])C(N)SC → CC/C(C=[SiH2])=C/N.CS: 36 ± 1, 55 ± 1
CSC1(C(C)C)CC(C)=N1 → C=C1CC(C(C)C)=N1.CS: 26 ± 1, 61 ± 1
CN/C(SC)=C(/C)O → CN=C=C(C)O.CS: 39 ± 1, 73 ± 1
CSC(=S)B(N)C=C=O → CS.N=[B-](C#[S+])C=C=O: 72 ± 1, 74 ± 1
COC(S)C(C)C → CC(C)C=O.CS: 5 ± 1, 79 ± 1
CCC(C)([SiH3])CS → C=C([SiH3])CC.CS: 22 ± 1, 82 ± 2
C=C(SC)C1(C)CC1 → C#CC1(C)CC1.CS: 38 ± 1, 85 ± 1